Calculated reactions, lowest barriers found (gas phase, no zero-point energy; products apart; closed-shell steps only; from a machine-learned potential)

O=C1C(Br)=C(Cl)SCC1Cl

| product | barrier (kcal/mol) | reaction energy (kcal/mol) |
|---|---|---|
| O=C1[C@H](Br)C(Cl)=[S+][CH-][C@H]1Cl | 55.0 ± 0.7 | 37.6 ± 0.7 |
| C=CCl.O=C=C(Br)C(=S)Cl | 57.4 ± 0.7 | 43.0 ± 0.7 |
| Cl.O=c1ccsc(Cl)c1Br | 60.4 ± 0.7 | 5.8 ± 0.7 |
| OC1=C(Cl)CSC(Cl)=C1Br | 64.9 ± 0.7 | 7.8 ± 0.7 |
| Cl[C@H]1CS[C@@]2(Cl)OC1=C2Br | 78.1 ± 0.7 | 60.4 ± 0.7 |
| O=C(Br)C1=C(Cl)SCC1Cl | 83.9 ± 0.8 | -7.5 ± 0.7 |
| C=C(Cl)C(=O)C(Br)C(=S)Cl | 88.4 ± 0.7 | 19.9 ± 0.7 |


CCC(C)(S)C(=N)OC(=S)S

| product | barrier (kcal/mol) | reaction energy (kcal/mol) |
|---|---|---|
| CCC(C)(S)C(N)=O.S=C=S | 8.9 ± 0.8 | -27.9 ± 0.8 |
| CCC1(C)SC(S)(S)OC1=N | 39.8 ± 0.8 | -6.0 ± 0.8 |
| CCC1(C)SC(=S)OC1=N.S | 50.2 ± 0.8 | -5.8 ± 0.8 |
| CC[C@]1(C)S[C@@]1(N)OC(=S)S | 55.7 ± 0.8 | 0.6 ± 0.8 |
| C=C(CC)C(=N)OC(=S)S.S | 75.5 ± 2.2 | 21.9 ± 0.8 |


CCCC(PC)SC

| product | barrier (kcal/mol) | reaction energy (kcal/mol) |
|---|---|---|
| CCC/C=P/C.CS | 61.1 ± 0.6 | 22.9 ± 0.6 |
| CC/C=C\SC.CP | 71.7 ± 0.6 | 26.1 ± 0.6 |